Lowest calculated barriers found (gas phase, no zero-point energy; reactants and products apart; ±0.5 kcal/mol)

reactant: C1[Si-]=[S+]1.C=C(C)C
product: CC1(C)CC[S+]=[Si-]1
reaction energy: -32 kcal/mol
barrier: 17 kcal/mol

reactant: C1[Si-]=[S+]1.C=C(C)C
product: CC(C)=C[Si-]1C[SH+]1
reaction energy: 5 kcal/mol
barrier: 26 kcal/mol

reactant: C1[Si-]=[S+]1.C=C(C)C
product: CC(C)(C)[S+]1C=[Si-]1
reaction energy: 2 kcal/mol
barrier: 34 kcal/mol

* * *

reactant: C[C@@H]1CC[C@@H](Br)[C@H]1Br
product: Br.CC1=CC(Br)CC1
reaction energy: 13 kcal/mol
barrier: 51 kcal/mol

reactant: C[C@@H]1CC[C@@H](Br)[C@H]1Br
product: Br.C[C@@H]1CC=C[C@H]1Br
reaction energy: 16 kcal/mol
barrier: 52 kcal/mol

reactant: C[C@@H]1CC[C@@H](Br)[C@H]1Br
product: CC1CCC(Br)(Br)C1
reaction energy: 1 kcal/mol
barrier: 64 kcal/mol